Calculated reactions, lowest barriers found (electronic energies, gas phase; products apart)

reaction, barrier, reaction energy (kcal/mol)
O=NC#Cc1cocn1 -> N#CC#C/N=C\OC=O | 49.1 ± 0.7 | -53.2 ± 0.6
O=NC#Cc1cocn1 -> N#CC(=O)c1cocn1 | 67.8 ± 0.7 | -85.8 ± 0.6
CCC1=C=C(F)C(=N)CO1 -> N=C1COC2(C=C1F)CC2 | 34.8 ± 2.1 | -31.4 ± 0.7
CCC1=C=C(F)C(=N)CO1 -> C=O.CCC#CC(F)=C=N | 51.1 ± 0.7 | 25.1 ± 0.7
CCC1=C=C(F)C(=N)CO1 -> CCC#CC(F)C(=N)C=O | 56.7 ± 0.7 | -18.9 ± 0.7
CCC1=C=C(F)C(=N)CO1 -> CCC=C=C(F)C(=N)C=O | 63.1 ± 2.1 | -19.8 ± 0.7
CCC1=C=C(F)C(=N)CO1 -> CCC12OC[C-]3C(F)=C1[NH+]32 | 75.8 ± 2.1 | 67.0 ± 0.7
CCC1=C=C(F)C(=N)CO1 -> CCC(=C=C(F)C#N)OC | 96.1 ± 0.7 | -17.9 ± 0.7